Calculated reactions, lowest barriers found (gas phase, electronic energies; reactants and products apart; ±0.6 kcal/mol)

reaction, reaction energy, barrier (kcal/mol)
O=C1C=C(C(=O)O)C(=O)O1.O=[O+][O-] >> O=C1OC(=O)[C@@]2(C(=O)O)OOO[C@@H]12  -42.4  7.0
NO.O=C1C=C(c2cccs2)C(=O)O1 >> O=C1OC(O)(NO)C=C1c1cccs1  -6.0  36.0
NO.O=C1C=C(c2cccs2)C(=O)O1 >> NOC(=O)/C=C(\C(=O)O)c1cccs1  -9.0  39.0
N=C(C(N)=S)[C@@H]1C[C@@H]1Cl >> N=C(S)C(=N)[C@@H]1C[C@@H]1Cl  +15.2  42.8
N=C(C(N)=S)[C@@H]1C[C@@H]1Cl >> C=C(CCl)C(=N)C(N)=S  -8.8  70.8
N=C(C(N)=S)[C@@H]1C[C@@H]1Cl >> Cl.N=C(C(N)=S)C1C=C1  +38.5  77.6